Calculated barriers for different R in [R]COC(C)=O with hydroxyborane (addition) (gas phase, electronic energies; relative to separate molecules; lowest routes found; machine-learned potential, ±2 kJ/mol)

R = silyl: BO.CC(=O)OC[SiH3] → BOC(C)(O)OC[SiH3]

barrier, kJ/mol
BO.COC(C)=O → BOC(C)(O)OC: 158
BO.CC(=O)OC[SiH3] → BOC(C)(O)OC[SiH3]: 161
BO.CC(=O)OCO → BOC(C)(O)OCO: 161
BO.COC(=O)COC(C)=O → BOC(C)(O)OCC(=O)OC: 163
BO.CC(=O)OCC(F)F → BOC(C)(O)OCC(F)F: 166